Isomers, calculated energies in eV (electronic energies, gas phase; best shapes found; machine-learned potential, ±0.02 eV)

| isomer | energy |
|---|---|
| C=C1COC(=O)N1CO | 0.00 |
| C=C1COC(OCO)=N1 | 0.75 |
| O=C(N=C1CC1)OCO | 1.75 |

---

| isomer | energy |
|---|---|
| C=[N+]([S-])CO | 0.00 |
| SN1COC1 | 0.63 |
| SCN1CO1 | 1.41 |